Lowest calculated barriers found (gas phase, no zero-point energy; closed-shell steps only)

Start: CC(=O)/C=C/[Si](C)(C)C
→ C/C(O)=C/C1C[Si]1(C)C: barrier 65.1 ± 0.6 kcal/mol   ΔE 29.8 ± 0.6 kcal/mol
→ C=C(O)/C=C/[Si](C)(C)C: barrier 68.0 ± 0.7 kcal/mol   ΔE 9.8 ± 0.6 kcal/mol
→ C/C(O)=C\C1C[Si]1(C)C: barrier 92.3 ± 2.1 kcal/mol   ΔE 32.1 ± 0.7 kcal/mol